Loss of ammonia, calculated barrier and reaction energy (electronic energies, gas phase; products apart; closed-shell steps only; machine-learned potential)

(barrier, reaction energy; kJ/mol)
C=C1[C@@H](O)[C@@]1(C)[C@H](N)OO → C=C(C=O)/C(C)=C/OO.N: 145 ± 9, -35 ± 3
C=C(SC)C(N)O → C=C(C=O)SC.N: 165 ± 2, 28 ± 2
CC(=S)C(=S)CON → CC(=S)C(=S)C=O.N: 196 ± 3, -130 ± 2
C/C(=N\O)C(N)N → C/C(C=N)=N\O.N: 230 ± 2, 46 ± 2
C#C[C@@H](CN)[Si@H](C)CCC → C#CC(=C)[SiH](C)CCC.N: 244 ± 3, 49 ± 3
CN(N)C/C(O)=N/S → C/N=C/C(O)=N/S.N: 244 ± 2, -50 ± 2
CC[C@@]1(N)C[C@@H](N)N1C → C/C=C1\CC(N)N1C.N: 286 ± 3, 62 ± 3
CCCC(CN)COCCl → C=C(CCC)COCCl.N: 294 ± 3, 50 ± 3
CC(C)(N)CCC=O → CC(C)=CCC=O.N: 308 ± 2, 70 ± 2
CC(=O)C(C)(N)NN → C=C(NN)C(C)=O.N: 317 ± 2, 59 ± 2
CCC(N)N(C)CCl → C/C=C/N(C)CCl.N: 319 ± 2, 60 ± 2
N[C@@H](Cl)[C@H]1CCOC1 → Cl/C=C1/CCOC1.N: 332 ± 2, 85 ± 2